Easiest calculated reactions found for COC(=O)/C=C\O, by partner (gas phase, electronic energies; reactants and products apart; closed-shell steps only; from a machine-learned potential, ±0.5 kcal/mol)

- nitrone → COC(=O)[C@@H]1CN(C)O[C@@H]1O (barrier 14 kcal/mol, reaction energy -24 kcal/mol)
- ethanol → CCOC(O)CC(=O)OC (barrier 47 kcal/mol, reaction energy -13 kcal/mol)
- cyclopentadiene → COC(=O)CC(O)C1C=CC=C1 (barrier 32 kcal/mol, reaction energy -14 kcal/mol)
- 1-methoxybutadiene → C=CC[C@@H](OC)[C@@H](C=O)C(=O)OC (barrier 38 kcal/mol, reaction energy -13 kcal/mol)
- dimethylamine → CN[C@@H](O)[C@H](C)C(=O)OC (barrier 66 kcal/mol, reaction energy -19 kcal/mol)
- acetic acid → COC(=O)CC(O)OC(C)=O (barrier 26 kcal/mol, reaction energy -11 kcal/mol)
- dimethylborane → COB(C)C.O=C/C=C\O (barrier 18 kcal/mol, reaction energy -16 kcal/mol)
- ozone → COC(=O)[C@@H]1OOO[C@@H]1O (barrier 5 kcal/mol, reaction energy -46 kcal/mol)
- diazomethane → COC(=O)[C@@H]1CN=N[C@@H]1O (barrier 23 kcal/mol, reaction energy -25 kcal/mol)